Computed barriers for different R in [R]CP(=O)(O)O (loss of water) (electronic energies, gas phase; lowest routes found; ±0.02 eV)

R = allyl: C=CCCP(=O)(O)O → C=CCCP(=O)=O.O

barrier, eV
CCP(=O)(O)O → CCP(=O)=O.O: 2.09
CP(=O)(O)O → CP(=O)=O.O: 2.11
C=CCCP(=O)(O)O → C=CCCP(=O)=O.O: 2.14
O=P(O)(O)CCF → O.O=P(=O)CCF: 2.14
NCCP(=O)(O)O → NCCP(=O)=O.O: 2.33